Easiest calculated reactions found for CC(=O)O/C=C\C#N, by partner (gas phase, no zero-point energy; relative to separate molecules; closed-shell steps only; from a machine-learned potential, ±0.8 kcal/mol)

| partner | products | barrier (kcal/mol) | reaction energy (kcal/mol) |
|---|---|---|---|
| nitrone | CC(=O)O/C=C\C1=NCN(C)O1 | 14.4 | -22.8 |
| formic acid | CC(O)(OC=O)O/C=C\C#N | 15.0 | +1.6 |
| methyl vinyl ether | CO[C@@H]1C[C@H](OC(C)=O)C=C=N1 | 31.4 | +12.8 |
| hydrogen chloride | CC(=O)OC(Cl)C=C=N | 39.1 | +9.4 |
| hydrogen peroxide | CC(=O)OC(CC#N)OO | 43.6 | -22.2 |
| ethanol | CCOC(=N)/C=C\OC(C)=O | 53.0 | -13.0 |